Calculated reactions, lowest barriers found (electronic energies, gas phase; machine-learned potential, ±0.6 kcal/mol)

CNOCB(C)/C=C/O

| product | barrier (kcal/mol) | reaction energy (kcal/mol) |
|---|---|---|
| C[NH+]1OC[B-]1(C)/C=C/O | 6.9 | -3.6 |
| C[NH2+][B-](C)(C=O)/C=C/O | 51.8 | -51.2 |
| CB1CONCC(O)C1 | 85.7 | -10.1 |